Calculated barriers (electronic energies, gas phase; relative to separate molecules; closed-shell steps only; from a machine-learned potential)

COC(=C=S)NOCBr

| product | barrier (kJ/mol) |
|---|---|
| COC(=N)C=S.O=CBr | 39 ± 3 |
| C=O.COC(=N)[C]SBr | 66 ± 3 |
| CO/C(C=S)=N\OCBr | 179 ± 3 |

N=NC(=O)OC=C=CN

| product | barrier (kJ/mol) |
|---|---|
| N/C=C(\C=O)NN=C=O | 121 ± 3 |
| N#N.NC=C=CO[C]O | 123 ± 3 |
| C#CC=N.N=NC(=O)O | 140 ± 3 |
| N#N.NC=C=CO.[C-]#[O+] | 185 ± 3 |

CN[C@@](C)(NN)[C@H](N)CN

| product | barrier (kJ/mol) |
|---|---|
| C/C(=N/N)C(N)CN.CN | 230 ± 3 |
| CNC(C)NN.N=CCN | 398 ± 3 |

C/C=C(\NO)N(C)CCC

| product | barrier (kJ/mol) |
|---|---|
| C=CC(=N)N(C)CCC.O | 158 ± 9 |

CSCC12N=S1N2N.N#CSSCO

| product | barrier (kJ/mol) |
|---|---|
| CS/C=C1\N(N)SN1C(=N)SSCO | 170 ± 4 |
| CSCC12N=S1N2NC(=N)SSCO | 228 ± 4 |

C=NNCCF.CC(F)(Cl)C=N

| product | barrier (kJ/mol) |
|---|---|
| C=NN(CCF)[C@@H](N)[C@@](C)(F)Cl | 195 ± 9 |
| CC(F)(Cl)/C=N/CNNCCF | 221 ± 4 |
| CN(NCCF)C(=N)C(C)(F)Cl | 290 ± 4 |
| C=NNC[C@@H](F)[C@H](N)[C@@](C)(F)Cl | 392 ± 4 |

C=NCC[SiH3].CC(=S)C1NP1

| product | barrier (kJ/mol) |
|---|---|
| C=NCC[SiH2]S/C(C)=C/NP | 115 ± 3 |
| C[C@@](S)(C/N=C/C[SiH3])[C@H]1NP1 | 126 ± 3 |
| CC(=S)C1NP1N(C)CC[SiH3] | 193 ± 3 |

CC(=O)ON(C(C)=O)C(=O)O

| product | barrier (kJ/mol) |
|---|---|
| CC(=O)O/N=C(\C)O.O=C=O | 44 ± 3 |
| C=C=O.CC(=O)ON=C(O)O | 226 ± 3 |
| CC(=O)OC(=O)N(O)C(C)=O | 232 ± 3 |
| C=C=O.CC(=O)N(O)C(=O)O | 265 ± 3 |
| C=C(O)N(OC(C)=O)C(=O)O | 323 ± 3 |